Computed reactions and barriers (electronic energies, gas phase; reactants and products apart; from a machine-learned potential, ±0.6 kcal/mol)

reactant: CS[NH:1]SC.Cc1c(F)so[c:2]1=[O:3]
product: CS[N:1](SC)[C:2]1([OH:3])OSC(F)=C1C
bonds: broken N1-H4; formed N1-C2, H4-O3
barrier: 42 kcal/mol
reaction energy: 3 kcal/mol

reactant: CS[NH:1]SC.C[c:2]1c(=O)os[c:3]1F
product: CS[N:1](SC)[C@:3]1(F)SOC(=O)[C@H:2]1C
bonds: broken N1-H4; formed N1-C3, H4-C2
barrier: 49 kcal/mol
reaction energy: -18 kcal/mol

reactant: CSNS[CH3:1].Cc1c(=O)os[c:2]1[F:3]
product: CSNS[CH2:1][c:2]1soc(=O)c1C.[FH:3]
bonds: broken C1-H4, C2-F3; formed C1-C2, H4-F3
barrier: 88 kcal/mol
reaction energy: -20 kcal/mol

---

reactant: N[CH:1]1C(=S)[NH:2]1
product: [NH2+]=[CH:1]C([S-])=[NH:2]
bonds: broken C1-N2
barrier: 3 kcal/mol
reaction energy: -13 kcal/mol

reactant: N[CH:1]1C(=[S:3])[NH:2]1
product: N[CH:1]1C(=[NH:2])[S:3]1
bonds: broken C1-N2; formed C1-S3
barrier: 6 kcal/mol
reaction energy: -15 kcal/mol

reactant: N[CH:1]1[NH:2][C:3]1=S
product: N[C:1](=[NH:2])[CH:3]=S
bonds: broken C1-H4, N2-C3; formed C3-H4
barrier: 59 kcal/mol
reaction energy: -28 kcal/mol